Computed reactions, easiest found (gas phase, no zero-point energy; products apart; closed-shell steps only; machine-learned potential, ±0.6 kcal/mol)

reactant: C[C@@]1(Br)C(=O)[C@@H]1N
product: C/C(=C/N)C(=O)Br
reaction energy: -47.2 kcal/mol
barrier: 16.5 kcal/mol

* * *

reactant: CC(C)N(C(=O)O)c1ccccc1
product: CC(C)/N=C1\C=CC=CC1.O=C=O
reaction energy: 27.1 kcal/mol
barrier: 47.0 kcal/mol

* * *

reactant: O=C(O)NCCO
product: NCCO.O=C=O
reaction energy: 4.1 kcal/mol
barrier: 43.6 kcal/mol

reactant: O=C(O)NCCO
product: OC1(O)NCCO1
reaction energy: 16.2 kcal/mol
barrier: 46.0 kcal/mol

reactant: O=C(O)NCCO
product: OCCN=C(O)O
reaction energy: 20.8 kcal/mol
barrier: 54.5 kcal/mol

reactant: O=C(O)NCCO
product: O.O=C=NCCO
reaction energy: 23.4 kcal/mol
barrier: 60.2 kcal/mol

reactant: O=C(O)NCCO
product: O.O=C1NCCO1
reaction energy: 8.8 kcal/mol
barrier: 61.1 kcal/mol

reactant: O=C(O)NCCO
product: C=CO.N=C(O)O
reaction energy: 34.6 kcal/mol
barrier: 68.6 kcal/mol

reactant: O=C(O)NCCO
product: O=CCNC(=O)O.[H][H]
reaction energy: 25.4 kcal/mol
barrier: 89.0 kcal/mol

reactant: O=C(O)NCCO
product: C=O.CNC(=O)O
reaction energy: 20.9 kcal/mol
barrier: 112.5 kcal/mol

reactant: O=C(O)NCCO
product: C=NC(=O)O.CO
reaction energy: 36.9 kcal/mol
barrier: 117.5 kcal/mol

* * *

reactant: CCC(O)(CN)NO
product: CCC(=O)CN.NO
reaction energy: 14.2 kcal/mol
barrier: 47.0 kcal/mol

reactant: CCC(O)(CN)NO
product: CC/C(CN)=N/O.O
reaction energy: 6.6 kcal/mol
barrier: 57.0 kcal/mol

reactant: CCC(O)(CN)NO
product: CC/C(CN)=N\O.O
reaction energy: 5.8 kcal/mol
barrier: 57.6 kcal/mol

reactant: CCC(O)(CN)NO
product: CCC(=O)NO.CN
reaction energy: 5.8 kcal/mol
barrier: 66.7 kcal/mol

reactant: CCC(O)(CN)NO
product: CCC(O)(O)NCN
reaction energy: -37.8 kcal/mol
barrier: 75.1 kcal/mol

* * *

reactant: CC(=C/O)/C(=N\O)C(O)Cl
product: CC(=C/O)/C(C=O)=N\O.Cl
reaction energy: 10.6 kcal/mol
barrier: 37.3 kcal/mol

reactant: CC(=C/O)/C(=N\O)C(O)Cl
product: C/C(C=O)=C(/NO)C(O)Cl
reaction energy: 3.7 kcal/mol
barrier: 37.4 kcal/mol

reactant: CC(=C/O)/C(=N\O)C(O)Cl
product: C/C(CO)=C(/N=O)C(O)Cl
reaction energy: 23.2 kcal/mol
barrier: 47.1 kcal/mol

* * *

reactant: O=C(O)N(Cl)B(O)O
product: O=C=NCl.OB(O)O
reaction energy: 32.7 kcal/mol
barrier: 40.3 kcal/mol